Isomers by computed energy, kcal/mol (gas phase, no zero-point energy; best shapes found; from a machine-learned potential, ±0.6 kcal/mol)

CN=C=C1CCSC1C  0
C/C=C(\C=N\C)CC=S  6
C/C=C(/C=N/C)CC=S  9
C=CC(=C=NC)C(C)S  15
C=CC(=C=NC)CCS  15
CN[C][C@@]12C[C@@H]1S[C@@H]2C  47

---

CC(C)(N)SC(=O)CN  0
CC(C)(N)S/C(O)=C/N  11
CC1(C)NC(O)(CN)S1  14
CC(C)(N)S/C(O)=C\N  16

---

Clc1ccc(CC2CO2)cc1  0
CO[C]Cc1ccc(Cl)cc1  38
CO[C]C=C1C=CC(Cl)C=C1  64

---

CC(=O)c1cc(C)co1  0
CC(=O)C#C/C(C)=C\O  37
CC(=O)C#CC(C)C=O  38
CC(O)=C=C=C(C)C=O  45
CC(=O)C1=C=C(C)CO1  71

---

NCC1=CSSS1  0
NCC(C=S)=S=S  16
NCC(=C=S)SS  18

---

CP(C)NC(C)(C)C  0
CP(C)CC(C)(C)N  5
CC(CN)CP(C)C  9

---

CPC(Br)COC(C)=O  0
C[C@@]1(O)CP[C@H](Br)CO1  5
CC(=O)CPC(Br)CO  12

---

CC1=[NH+]C(C)(O)CO1  0
CC(=O)/[NH+]=C(/C)CO  16
CO/C(C)=N\C(C)=[OH+]  18
C/C(O)=[NH+]/C1(C)CO1  23

---

CC(C)(F)/N=C(\N)CO  0
CC(=N)N(O)C(C)(C)F  36
C=C(N)N(O)C(C)(C)F  46
C=C([NH-])[NH+](O)C(C)(C)F  76

---

CC1(N)CPC([SiH3])=CN1  0
CC(N)(CP)N=C=C[SiH3]  29
CC(N)(CP)NC#C[SiH3]  37
C[C@@]1(N)CP[C@@H]([SiH3])[C]N1  37
N[C@@]1(CP)C[C@@H]([SiH3])[C]N1  44